Easiest reactions found, calculated (gas phase, electronic energies; products apart; closed-shell steps only; ±3 kJ/mol)

Start: C[Si](C)(C)c1ccc[nH]1

| product | barrier (kJ/mol) | reaction energy (kJ/mol) |
|---|---|---|
| C[Si](C)(C)C1C=CC=N1 | 200 | +55 |
| C[Si](C)(C)C1=NCC=C1 | 210 | +74 |
| C[Si]1(C)CC12C=CCN2 | 342 | +219 |
| C=[Si](C)C.c1cc[nH]c1 | 353 | +236 |
| C=C=CC(=N)[Si](C)(C)C | 479 | +196 |
| C[SiH](C)CC1C=C[C]N1 | 579 | +264 |

Start: C=C=C(CC(C)C=C)C(C)=N

| product | barrier (kJ/mol) | reaction energy (kJ/mol) |
|---|---|---|
| C=CC(C)CC1=C(C)NC1=C | 160 | +22 |
| C=C[C@@]1(C)C[C@@]1(C=C)C(C)=N | 201 | -17 |

Start: B/C(COC)=C(\BN)CC

| product | barrier (kJ/mol) | reaction energy (kJ/mol) |
|---|---|---|
| B/C(=C/OC)C(=C)BN.C | 319 | +29 |
| B/C(=C/CC)COC.B=N | 333 | +134 |